Isomers, calculated energies in kcal/mol (gas phase, electronic energies; best shapes found; machine-learned potential, ±0.5 kcal/mol)

CCC[CH+]c1ccc(F)cc1  0
CCC1CC12C=C[C+](F)C=C2  6
C[CH+]CCc1ccc(F)cc1  20
FC1=CC[C+]2C[C@@H]3CC[C@H]1[C@H]23  38

CC(=O)C(C=O)CC(C)(C)C  0
CC(=O)/C=C/OCC(C)(C)C  9
C=C(O)/C=C/OCC(C)(C)C  23
CC1=CC(OCC(C)(C)C)O1  35
CC(O)=C=COCC(C)(C)C  38